Substituent effects on [R]c1ccco1 with hydrogen cyanide (addition), computed (gas phase, electronic energies; relative to separate molecules; closed-shell steps only; lowest routes found; ±4 kJ/mol)

R = isopropyl: C#N.CC(C)c1ccco1 → CC(C)C1=C=CC(C=N)O1

R,barrier / kJ/mol,reaction energy / kJ/mol
cyclopropyl,374,+226
2-furyl,379,+232
isopropyl,385,+236
amino,322,+150
4-cyanophenyl,380,+239